Loss of ethanol, calculated (gas phase, no zero-point energy; products apart; closed-shell steps only; ±3 kJ/mol)

barrier, reaction energy in kJ/mol
CC(N)(O)CCO → CC(N)=O.CCO: 317, -6
CCOC(C)OC(=O)Cl → C=COC(=O)Cl.CCO: 319, 113
NC(O)(CCO)c1ccc(Cl)cc1 → CCO.NC(=O)c1ccc(Cl)cc1: 323, -9
CC(N)(O)CCO → CC(=N)O.CCO: 397, 38
CSCC(N)(O)CCO → CCO.CSCC(=N)O: 410, 37
NC(O)(CCO)Cc1ccccc1 → CCO.N=C(O)Cc1ccccc1: 417, 46